Isomers, calculated energies in kcal/mol (gas phase, electronic energies; best shapes found; machine-learned potential, ±0.6 kcal/mol)

| isomer | energy |
|---|---|
| CP1N[C@@H]2C[C@H]1CSN2 | 0.0 |
| CP1N=CCC1CSN | 12.0 |
| C/P=N/CC/C=C/SN | 37.7 |
| C=PC(CC=N)CSN | 42.4 |

| isomer | energy |
|---|---|
| O=C(O)CC1CSCS1 | 0.0 |
| O=C(O)/C=C/CSCS | 19.0 |
| O=C(O)C/C=C/SCS | 20.2 |
| C=C(CC(=O)O)SCS | 20.2 |
| OC(O)=CC1CSCS1 | 25.6 |

| isomer | energy |
|---|---|
| NCC1CSCS1 | 0.0 |
| SC1CNCSC1 | 4.3 |
| N/C=C/CSCS | 15.3 |
| NC/C=C\SCS | 19.7 |
| NC/C=C/SCS | 19.9 |
| C=C(CN)SCS | 20.0 |

| isomer | energy |
|---|---|
| N=C1CN[C@@]2(C=O)S[C@@]12Br | 0.0 |
| NC1=C(Br)SC(=C=O)NC1 | 10.1 |
| N=C(CNC=C=O)C(=S)Br | 24.8 |
| NC(CN=C=C=O)C(=S)Br | 42.2 |

| isomer | energy |
|---|---|
| CC1(S)CCNCC1 | 0.0 |
| C[C@@H]1NCC[C@@]1(C)S | 3.0 |
| CC1(CS)CCNC1 | 6.2 |
| CCNCCC(C)=S | 16.5 |
| C=NCCC(C)(C)S | 16.9 |

| isomer | energy |
|---|---|
| NC(=O)CC=C=O | 0.0 |
| N=C(O)/C=C\C=O | 12.3 |
| N/C(O)=C\C=C=O | 20.9 |
| NC1(O)C=CC1=O | 27.4 |
| N=C(O)C1CC1=O | 31.1 |